Lowest calculated barriers found (electronic energies, gas phase; reactants and products apart; from a machine-learned potential)

product, reaction energy, barrier (kcal/mol)

Start: Cl[C@]12N=N[C@H]1O2.NN/C=C(/N)S
N#N.NN[C@H]1[C@@](N)(S)[C@]1(Cl)C=O	-113.2 ± 0.9	17.7 ± 0.8

Start: C/N=C1/CN(N)CC1=S
CNC1=C([S-])C[N+](=N)C1	14.3 ± 2.1	46.4 ± 0.6
C/N=C1/CN=CC1=S.N	-16.1 ± 0.6	50.6 ± 0.6
C=[NH+]C1=C([S-])CN(N)C1	7.6 ± 0.7	60.8 ± 0.7
C=N[C@]12CN(N)C[C@H]1S2	-1.9 ± 0.7	61.0 ± 0.6
C/N=C1/CN(N)C=C1S	-5.2 ± 0.6	61.2 ± 0.6
C/N=C1/C=NCC1=S.N	-16.0 ± 0.6	63.0 ± 0.6
CNC1=CN(N)CC1=S	-13.2 ± 0.6	71.7 ± 0.7

Start: [BH3-]C=C=[S+]C
[BH2-]=C/C=[S+]/C	-46.0 ± 0.3	2.1 ± 0.4
[BH3-]C(C)C#[S+]	-16.9 ± 0.4	56.5 ± 2.0